Computed reactions, easiest found (gas phase, no zero-point energy; products apart; machine-learned potential, ±0.4 kcal/mol)

N/C(Br)=C/Cl

| product | reaction energy (kcal/mol) | barrier (kcal/mol) | kind |
|---|---|---|---|
| Br.N=C=CCl | 26.1 | 44.9 | loss of hydrogen bromide |
| N=C(Br)CCl | -7.9 | 59.1 | [1,3] hydrogen shift |
| Cl[C@@H]1N[C@H]1Br | 13.5 | 77.2 |  |